Computed reactions, easiest found (electronic energies, gas phase; products apart; from a machine-learned potential, ±1.5 kJ/mol)

**SC1NCS1**

| product | reaction energy (kJ/mol) | barrier (kJ/mol) | kind |
|---|---|---|---|
| C=[NH+]C([S-])S | 78 | 129 | ring opening |
| [S-]C1[NH2+]CS1 | 73 | 129 | [1,3] hydrogen shift |
| S=CNCS | -85 | 138 |  |
| C1=NCS1.S | 45 | 164 | loss of hydrogen sulfide |